Calculated reaction energies (electronic energies, gas phase; reactants and products apart; closed-shell steps only; from a machine-learned potential)

Reactions of F[C@]1(Cl)O[C@H]2O[C@]21Br

| product | reaction energy (kcal/mol) | kind |
|---|---|---|
| O=C1[C@@H](Br)O[C@]1(F)Cl | -28.3 ± 0.6 |  |
| O=C[C@]1(Br)O[C@]1(F)Cl | -17.8 ± 0.6 |  |
| FC1(Cl)OC=[O+][C-]1Br | 12.5 ± 0.6 | ring opening |

---

Reactions of C=C(C)C[SiH](C)C(=C)N

| product | reaction energy (kcal/mol) | kind |
|---|---|---|
| C=C1C[Si@H](C)[C@@](C)(N)C1 | -7.8 ± 0.6 |  |
| C=C1C[Si@H](C)[C@](C)(N)C1 | -7.7 ± 0.6 |  |
| C=C(C)C[SiH](C)C(C)=N | -0.3 ± 0.6 | [1,3] hydrogen shift |

---

Reactions of N=CC(C#CO)CNC#CN

| product | reaction energy (kcal/mol) | kind |
|---|---|---|
| N=C[C@]1(C#CO)CN[C][C@H]1N | -7.7 ± 0.8 |  |
| C#N.NC#CNCC=C=CO | 2.1 ± 0.8 | loss of hydrogen cyanide |
| N=CC(C#CO)C/N=C\[C]N | 7.2 ± 0.8 | [1,2] hydrogen shift |

---

Reactions of CCPF.O=c1nc(F)on1Cl

| product | reaction energy (kcal/mol) | kind |
|---|---|---|
| CCP(F)N1C(=O)N(Cl)OC1F | -36.8 ± 0.8 | addition |
| CCP(F)OC1N=C(F)ON1Cl | -25.6 ± 0.8 | addition |
| CCP(F)F.O=c1ncon1Cl | -34.8 ± 0.8 |  |

---

Reactions of CC[SiH](CC)COC

| product | reaction energy (kcal/mol) | kind |
|---|---|---|
| CC[Si](C)(CC)OC | -47.7 ± 0.6 |  |
| CCC[SiH](CC)OC | -36.5 ± 0.6 |  |
| C=[Si](CC)CC.CO | 30.5 ± 0.6 | loss of methanol |

---

Reactions of CC1CC=NC(OC=O)=N1

| product | reaction energy (kcal/mol) | kind |
|---|---|---|
| CC1CC=NC(=O)N1.[C-]#[O+] | -8.7 ± 0.7 | loss of carbon monoxide |
| CC1=NC(OC=O)=NCC1 | -4.2 ± 0.7 | [1,5] hydrogen shift |
| CC1C=CN=C(OC=O)N1 | -2.3 ± 0.7 | [1,5] hydrogen shift |
| C[C@H]1C[C@@H](OC=O)N=C=N1 | 33.2 ± 0.7 | [3,3] sigmatropic shift |
| C[C@H]1C[C@H](OC=O)N=C=N1 | 34.1 ± 0.7 | [3,3] sigmatropic shift |
| CC1CC=NC=N1.O=C=O | -14.7 ± 0.7 | loss of carbon dioxide |

---

Reactions of CCC1=CC=CC1

| product | reaction energy (kcal/mol) | kind |
|---|---|---|
| CCC1C=CC=C1 | 2.6 ± 0.3 | [1,5] hydrogen shift |
| CCC1=CCC=C1 | -0.2 ± 0.3 | [1,5] hydrogen shift |
| C/C=C1\C=CCC1 | 1.0 ± 0.3 | [1,5] hydrogen shift |

---

Reactions of CC1(Br)[SiH-]N[NH+]=C1O

| product | reaction energy (kcal/mol) | kind |
|---|---|---|
| C[C@]1(Br)[Si-]=[NH+]N[C@@H]1O | -28.8 ± 0.6 | hydrogen shift |